Computed reactions, easiest found (gas phase, no zero-point energy; relative to separate molecules)

CS.FC(F)(F)OC1=CC1

| product | barrier (kJ/mol) | reaction energy (kJ/mol) |
|---|---|---|
| C[SH+]C1C[C-]1OC(F)(F)F | 148 ± 3 | 122 ± 3 |
| C[C@@H]1C[C@@]1(S)OC(F)(F)F | 272 ± 9 | -224 ± 3 |